Calculated start, saddle point and product (gas phase, no zero-point energy; machine-learned potential, ±0.6 kcal/mol)

CCN(C)C(S)C(C)C → CC(C)=CS.CCNC

Start (Å)
C -1.611 1.562 -2.611
C -0.833 1.624 -1.308
N -0.407 0.310 -0.837
C 0.612 -0.271 -1.692
C -0.083 0.313 0.569
S 1.287 1.462 1.083
C 0.060 -1.099 1.176
C -0.530 -1.098 2.583
C 1.472 -1.677 1.234
H -2.425 0.844 -2.535
H -0.982 1.284 -3.455
H -2.032 2.542 -2.829
H -1.473 2.048 -0.533
H 0.027 2.301 -1.411
H 0.813 -1.295 -1.394
H 0.249 -0.294 -2.716
H 1.551 0.299 -1.674
H -0.929 0.792 1.063
H 2.313 0.750 0.606
H -0.556 -1.739 0.540
H -1.588 -0.839 2.570
H -0.004 -0.371 3.204
H -0.427 -2.078 3.048
H 2.015 -1.592 0.295
H 2.056 -1.181 2.009
H 1.416 -2.737 1.487

Saddle point (Å), 69 kcal/mol above the start
C -1.832 1.048 -2.503
C -1.130 1.377 -1.200
N -0.163 0.346 -0.785
C 0.914 0.123 -1.753
C 0.286 0.488 0.703
S 1.840 1.412 0.898
C 0.075 -0.920 1.200
C -0.580 -0.939 2.569
C 1.317 -1.791 1.234
H -2.287 0.060 -2.454
H -1.160 1.082 -3.357
H -2.622 1.776 -2.676
H -1.863 1.447 -0.397
H -0.605 2.333 -1.261
H 1.560 -0.662 -1.378
H 0.484 -0.196 -2.698
H 1.494 1.034 -1.889
H -0.464 1.145 1.142
H 2.649 0.345 0.876
H -0.583 -0.645 -0.375
H -1.468 -0.305 2.609
H 0.098 -0.613 3.376
H -0.898 -1.952 2.818
H 1.870 -1.826 0.293
H 2.030 -1.485 2.020
H 1.033 -2.820 1.459

Product (Å), +14 kcal/mol from the start
C -2.049 1.973 -3.149
C -1.254 1.655 -1.888
N -1.081 0.238 -1.591
C -0.264 -0.471 -2.566
C 0.693 -0.306 1.240
S 1.692 0.785 0.293
C 1.017 -0.987 2.344
C -0.018 -1.832 3.031
C 2.371 -0.948 2.989
H -3.042 1.521 -3.100
H -1.553 1.601 -4.044
H -2.177 3.049 -3.264
H -1.740 2.116 -1.026
H -0.257 2.096 -1.953
H -0.176 -1.514 -2.268
H -0.647 -0.439 -3.592
H 0.737 -0.041 -2.563
H -0.292 -0.380 0.798
H 2.694 0.929 1.166
H -1.991 -0.201 -1.537
H -0.980 -1.774 2.526
H -0.155 -1.510 4.065
H 0.295 -2.878 3.062
H 3.168 -0.825 2.257
H 2.444 -0.127 3.708
H 2.557 -1.872 3.536

Changing bonds at start, saddle and product (Å; atoms numbered as listed): N3-C5 1.44, 1.56, 3.38; C7-H20 1.09, 1.73, 4.97; N3-H20 2.47, 1.15, 1.01


C=Cc1cc(=O)so1 → C=CC(=O)/C=C1/OS1 ([1,5] shift of a group)

Start (Å)
C 0.030 -1.381 -1.728
C 0.461 -0.168 -1.376
C 0.230 0.430 -0.068
C -0.438 -0.034 1.008
C -0.434 0.880 2.130
O -0.923 0.791 3.228
S 0.506 2.306 1.562
O 0.795 1.659 0.052
H -0.529 -2.007 -1.047
H 0.231 -1.773 -2.713
H 1.021 0.446 -2.069
H -0.939 -0.986 1.064

Saddle point (Å), 44 kcal/mol above the start
C -0.055 -1.465 -1.641
C 0.454 -0.246 -1.457
C 0.342 0.540 -0.210
C -0.386 0.003 0.938
C -0.375 0.858 1.967
O -0.744 1.114 3.203
S 0.297 2.370 2.164
O 0.879 1.654 -0.174
H -0.605 -1.985 -0.870
H 0.070 -1.979 -2.583
H 1.003 0.256 -2.243
H -0.869 -0.956 0.953

Product (Å), +43 kcal/mol from the start
C -0.112 -1.535 -1.585
C 0.436 -0.321 -1.506
C 0.398 0.565 -0.321
C -0.311 0.120 0.892
C -0.306 0.958 1.922
O -0.748 1.083 3.171
S 0.224 2.465 2.474
O 0.958 1.652 -0.371
H -0.648 -1.984 -0.762
H -0.035 -2.117 -2.491
H 0.969 0.107 -2.346
H -0.816 -0.827 0.968

Bond lengths, start to saddle to product (Å; atoms in order): S7-O8 1.67, 2.51, 3.05; O6-S7 2.67, 1.93, 1.83